Calculated reactions (gas phase, no zero-point energy; relative to separate molecules)

reaction, barrier (kJ/mol)
N#CC=O.NC(Cl)(Cl)N=O >> N#CC(=O)[NH+]([O-])C(N)(Cl)Cl  135 ± 9
N#CC=O.NC(Cl)(Cl)N=O >> NC(Cl)(Cl)N(O)N=C=C=O  173 ± 3
N#CC=O.NC(Cl)(Cl)N=O >> N=C(C=O)NC(Cl)(Cl)N=O  239 ± 3